Lowest calculated barriers found (electronic energies, gas phase; reactants and products apart; closed-shell steps only)

From CC1NC=C1S.[O-]C=C=C=C=[SH+]
1. C[C@@H]1NC=C1S[C@@H](C#CS)C=O; Ea = 1.6 ± 0.9 kcal/mol   ΔE = -60.0 ± 0.8 kcal/mol
2. C[C@@H]1N[C@@H]2[C@@]1(S)[C@@]2(S)C#CC=O; Ea = 4.4 ± 0.8 kcal/mol   ΔE = -55.2 ± 0.8 kcal/mol
3. C[C@@]1([C@@H](S)C#CC=O)NC=C1S; Ea = 10.7 ± 0.8 kcal/mol   ΔE = -62.6 ± 0.8 kcal/mol

* * *

From O=C=C/C=C\C1=NC1
1. O=C1C=CC=C2CN12; Ea = 3.7 ± 0.6 kcal/mol   ΔE = -16.4 ± 0.6 kcal/mol
2. O=C[C@@H]1C=C[C@]12C=N2; Ea = 74.2 ± 0.6 kcal/mol   ΔE = +19.8 ± 0.6 kcal/mol
3. O=C=CC/C=C1C=N\1; Ea = 91.4 ± 0.7 kcal/mol   ΔE = +21.8 ± 0.6 kcal/mol

* * *

From CB(O)C(N)(N)C(C)C
1. CB(O)C(=N)C(C)C.N; Ea = 60.1 ± 0.6 kcal/mol   ΔE = +11.9 ± 0.6 kcal/mol
2. C.C=CC(N)(N)B(C)O; Ea = 95.0 ± 2.1 kcal/mol   ΔE = +22.7 ± 0.6 kcal/mol